Computed activation energies (gas phase, no zero-point energy; relative to separate molecules; closed-shell steps only)

C[C:1](=O)[O:2][P+](O)(O)O[BH2-:3]C>>C[BH:3]OP(O)(O)=[O:2].C[CH:1]=O
broken C1-O2, B3-H4; formed C1-H4
Ea = 12.7 ± 0.7 kcal/mol

C1[C@H]2O[CH2:3][C@@H:2]([SH:1])[C@@H]12>>C1[C@H]2O[CH:3]=[CH:2][C@@H]12.[SH2:1]
broken S1-C2, C3-H4; formed S1-H4
Ea = 66.4 ± 0.6 kcal/mol

S[C@@H]1CO[C@@H:1]2[CH2:2][C@H:3]12>>SC1CO[CH:1]=[C:3]1[CH3:2]
broken C1-C2, C3-H4; formed C2-H4
Ea = 69.1 ± 0.5 kcal/mol

C1O[C@H:2]2[CH2:3][C@H:4]2[C@H]1[SH:1]>>C1O[CH:2]=[CH:3][CH2:4]C1[SH:1]
broken S1-H5, C2-C4, C3-H6; formed S1-H6, C4-H5
Ea = 69.6 ± 0.5 kcal/mol

C1O[C@@H]2C[C@@H:3]2[C@@H:2]1[SH:1]>>C(OC1C[CH2:3]1)[CH:2]=[S:1]
broken S1-H4, C2-C3; formed C3-H4
Ea = 74.5 ± 0.5 kcal/mol

S[C@@H]1C[O:1][C@H:2]2[C@@H]1[CH2:3]2>>SC(C[OH:1])C1[CH:2]=[CH:3]1
broken O1-C2, C3-H4; formed O1-H4
Ea = 77.5 ± 0.5 kcal/mol

S[C@H:1]1[C@H]2C[C@H]2[O:3][CH2:2]1>>S[C:1]([C@H]1C[C@H]1[OH:3])=[CH2:2]
broken C1-H4, C2-O3; formed O3-H4
Ea = 88.2 ± 0.5 kcal/mol

C1C[C@H]2SN[C@@H]1[C@@:2]2([CH3:1])[OH:3]>>C1C[C@H]2SN[C@@H]1[C:2]2=[CH2:1].[OH2:3]
broken C1-H4, C2-O3; formed O3-H4
Ea = 71.1 ± 0.6 kcal/mol

C[C@:1]1([OH:2])[C@H]2CC[C@@H:3]1NS2>>C[C:1](C1CC[CH2:3]NS1)=[O:2]
broken C1-C3, O2-H4; formed C3-H4
Ea = 82.1 ± 0.6 kcal/mol

C[C@@:1]1([OH:2])[C@@H]2CC[C@H:3]1SN2>>C[C:1](C1CC[CH2:3]SN1)=[O:2]
broken C1-C3, O2-H4; formed C3-H4
Ea = 82.2 ± 0.6 kcal/mol

C1C[C@H]2SN[C@@H]1[C@@:2]2([CH3:1])[OH:3]>>C1C[C@H]2SN[C@@H]1[C:2]2=[O:3].[CH4:1]
broken C1-C2, O3-H4; formed C1-H4
Ea = 90.1 ± 0.7 kcal/mol

C=C[C@@H](CC)[C@@H:1]([OH:2])[SH:3]>>C=CC(CC)[CH:1]=[S:3].[OH2:2]
broken C1-O2, S3-H4; formed O2-H4
Ea = 43.8 ± 0.6 kcal/mol

C=C[C@@H](CC)[C@@H:1]([OH:2])[SH:3]>>C=CC(CC)[CH:1]=[O:2].[SH2:3]
broken C1-S3, O2-H4; formed S3-H4
Ea = 48.7 ± 0.6 kcal/mol

C=C[C@@H:1](CC)[C@@H:2](O)[SH:3]>>C=C[CH2:1]CC.O[CH:2]=[S:3]
broken C1-C2, S3-H4; formed C1-H4
Ea = 73.8 ± 0.6 kcal/mol

CC(F)N1[CH2:1][N:2]1CO>>CC(F)[N+](=[CH2:1])[N-:2]CO
broken C1-N2
Ea = 47.1 ± 0.6 kcal/mol

CC(F)[N:1]1C[N:2]1[CH2:3]O>>CC(F)[NH:1]C/[N:2]=[CH:3]/O
broken N1-N2, C3-H4; formed N1-H4
Ea = 50.3 ± 2.1 kcal/mol

CC(F)N1C[N:1]1[CH2:2][OH:3]>>CC(F)N1C[NH:1]1.[CH2:2]=[O:3]
broken N1-C2, O3-H4; formed N1-H4
Ea = 51.5 ± 0.6 kcal/mol

CC(F)[N:1]1[CH2:2][N:3]1CO>>CC(F)/[N:1]=[CH:2]\[NH:3]CO
broken N1-N3, C2-H4; formed N3-H4
Ea = 57.4 ± 0.6 kcal/mol

CCC[CH:5](C)[Br:6].C[C:1]1=[C:2](F)[BH:3][CH2:4]1>>CCC[C@H:5](C)[C@@:1]1(C)[C@@:2](F)([BH:3][Br:6])[CH2:4]1
broken B3-C4, C5-Br6; formed C1-C5, C2-C4, B3-Br6
Ea = 39.2 ± 0.8 kcal/mol

F[C@H]1[C@@H]([SH:2])NC=[C:1]1[SiH3]>>F[C@H]1[C@@H]([S-:2])[NH+]=C[C@@H:1]1[SiH3]
broken S2-H3; formed C1-H3
Ea = 35.1 ± 0.6 kcal/mol

F[C@@H]1C([SiH3])=C[NH:1][C@@H]1[SH:2]>>F[C@@H]1C([SiH3])=C[NH2+:1][C@@H]1[S-:2]
broken S2-H3; formed N1-H3
Ea = 37.4 ± 0.6 kcal/mol

F[C@H]1C([SiH3])=C[NH:1][C@H:2]1[SH:3]>>FC1C([SiH3])=C[N:1]=[CH:2]1.[SH2:3]
broken N1-H4, C2-S3; formed S3-H4
Ea = 51.7 ± 0.6 kcal/mol

CC(C(Cl)=[C:2]=O)=[C:1]=C=O>>CC1=C(Cl)[C:2](=O)[C:1]1=C=O
formed C1-C2
Ea = 3.8 ± 0.6 kcal/mol

CC(=C=C=[O:1])C(Cl)=[C:2]=O>>Cc1c#c[o:1][c:2](=O)c1Cl
formed O1-C2
Ea = 35.3 ± 0.7 kcal/mol

O=C=[C:2]=C(C(Cl)=[C:3]=O)[CH3:1]>>O=C=[C:2]1/C(=C(\Cl)[CH:3]=O)[CH2:1]1
broken C1-H4; formed C1-C2, C3-H4
Ea = 49.2 ± 0.7 kcal/mol

O=C=C(Cl)C([CH3:1])=[C:2]=C=O>>O=C=C(Cl)C(=[CH2:1])[CH:2]=C=O
broken C1-H3; formed C2-H3
Ea = 61.7 ± 0.6 kcal/mol

O=C=C=[C:2]([CH3:1])[C:3](Cl)=C=[O:4]>>Cl[C:3]#C[OH:4].O=C=C=[C:2]=[CH2:1]
broken C1-H5, C2-C3; formed O4-H5
Ea = 82.8 ± 0.7 kcal/mol

O=C=C=[C:1]1[O:2][CH2:3]N[S:4]1>>O=C=C=[C:1]=[O:2].[NH+](=[CH2:3])[S-:4]
broken C1-S4, O2-C3
Ea = 22.1 ± 0.6 kcal/mol

N#COC1=CCN=C[C:1]1([OH:2])[F:3]>>N#COC1=CCN=C[C:1]1=[O:2].[FH:3]
broken C1-F3, O2-H4; formed F3-H4
Ea = 41.1 ± 0.8 kcal/mol

FC1([OH:3])C=NCC=C1O[C:2]#[N:1]>>FC12C=NCC=C1O[C:2](=[NH:1])[O:3]2
broken O3-H4; formed N1-H4, C2-O3
Ea = 53.0 ± 0.8 kcal/mol

N#CO[C:1]1=CCN=C[C:2]1(F)[OH:3]>>N#CO/[CH:1]=C/C/N=C\[C:2](F)=[O:3]
broken C1-C2, O3-H4; formed C1-H4
Ea = 87.9 ± 0.8 kcal/mol

N#COC1=CCN=[CH:1][C:2]1(F)[OH:3]>>N#CO/C(=C/CN=[CH2:1])[C:2](F)=[O:3]
broken C1-C2, O3-H4; formed C1-H4
Ea = 95.1 ± 0.8 kcal/mol

CC[C@H]1C[C@@H](F)[O:1][C@@:2]1(C)[OH:3]>>CC[C@@H](C[C@@H](F)[OH:1])[C:2](C)=[O:3]
broken O1-C2, O3-H4; formed O1-H4
Ea = 45.5 ± 0.7 kcal/mol

CC[C@H:1]1C[C@@H](F)O[C@@:2]1(C)[OH:3]>>CC[CH2:1]CC(F)O[C:2](C)=[O:3]
broken C1-C2, O3-H4; formed C1-H4
Ea = 88.2 ± 0.7 kcal/mol

C[B:1]1C=CC[CH:2]1[CH2:3]F>>C[BH:1]/C=C\C/[CH:2]=[CH:3]\F
broken B1-C2, C3-H4; formed B1-H4
Ea = 37.4 ± 0.6 kcal/mol

CB1C=CC[CH:1]1[CH2:2][F:3]>>CB1C=CC[C:1]1=[CH2:2].[FH:3]
broken C1-H4, C2-F3; formed F3-H4
Ea = 55.2 ± 0.6 kcal/mol

C[B:1]1C=C[CH2:2][CH:3]1CF>>C[BH:1]/C=C\[CH:2]=[CH:3]\CF
broken B1-C3, C2-H4; formed B1-H4
Ea = 62.2 ± 0.6 kcal/mol

FC[CH:3]1CC=C[B:2]1[CH3:1]>>FC[CH2:3]C/C=C\[B:2]=[CH2:1]
broken C1-H4, B2-C3; formed C3-H4
Ea = 68.5 ± 0.6 kcal/mol